Calculated start, saddle point and product (gas phase, electronic energies; ±2 kJ/mol)

CC([SiH3])C/C=C/Cl → C=CCCl.C=C[SiH3]

Start (Å)
C -1.2 -1.0 0.3
C -0.2 -0.4 -0.7
Si -1.1 0.2 -2.2
C 0.7 0.7 -0.1
C 1.6 0.2 1.0
C 1.5 0.6 2.2
Cl 2.6 -0.0 3.5
H -1.9 -0.2 0.7
H -1.8 -1.8 -0.1
H -0.7 -1.4 1.2
H 0.5 -1.2 -1.1
H -2.0 1.4 -1.8
H -1.9 -0.8 -2.8
H -0.2 0.7 -3.2
H 1.3 1.2 -0.9
H 0.0 1.5 0.3
H 2.3 -0.5 0.7
H 0.8 1.3 2.6

Saddle point (Å), 241 kJ/mol above the start
C -0.9 -1.0 0.5
C -0.4 -0.6 -0.8
Si -1.4 0.3 -2.0
C 1.1 0.9 -0.4
C 1.7 0.3 0.7
C 1.0 0.3 1.9
Cl 1.7 -0.6 3.3
H -1.9 -0.5 0.8
H -0.8 -2.0 0.9
H -0.0 -0.4 1.4
H 0.3 -1.4 -1.2
H -2.1 1.4 -1.2
H -2.3 -0.5 -2.7
H -0.5 1.0 -2.9
H 1.6 0.9 -1.4
H 0.4 1.7 -0.3
H 2.6 -0.3 0.6
H 0.4 1.1 2.2

Product (Å), +94 kJ/mol from the start
C -1.5 -1.7 0.3
C -1.0 -1.5 -0.9
Si -1.6 -0.1 -1.9
C 1.7 1.7 -0.3
C 1.8 0.6 0.5
C 1.0 0.6 1.8
Cl 2.2 0.4 3.2
H -2.2 -1.0 0.8
H -1.2 -2.5 1.0
H 0.4 -0.3 1.9
H -0.3 -2.2 -1.3
H -2.5 0.8 -1.1
H -2.3 -0.6 -3.1
H -0.5 0.7 -2.4
H 2.2 1.7 -1.2
H 1.2 2.6 -0.0
H 2.3 -0.3 0.3
H 0.5 1.5 2.0

Changing bonds at start, saddle and product (Å; atoms numbered as listed): C1–H10 1.09, 1.43, 2.79; C2–C4 1.54, 2.12, 4.21; C6–H10 3.09, 1.31, 1.09


C=C(CN)C(C)(Cl)NN → C=C(CN)C(=C)NN.Cl (loss of hydrogen chloride)

Start (Å)
C -0.5 -1.4 1.2
C -0.4 -0.4 0.3
C -1.5 0.1 -0.5
N -2.8 -0.3 0.1
C 1.0 0.3 0.2
C 2.1 -0.3 1.1
Cl 0.7 2.0 0.7
N 1.5 0.2 -1.2
N 0.9 1.0 -2.2
H -1.5 -1.9 1.3
H 0.3 -1.8 1.8
H -1.4 1.2 -0.6
H -1.5 -0.4 -1.5
H -2.9 0.2 1.0
H -3.6 0.0 -0.5
H 3.0 0.3 1.0
H 1.8 -0.2 2.1
H 2.3 -1.3 0.8
H 2.5 0.5 -1.1
H 0.1 0.5 -2.5
H 0.5 1.9 -1.8

Saddle point (Å), 98 kJ/mol above the start
C -0.5 -1.9 0.3
C -0.3 -0.7 -0.0
C -1.4 0.3 -0.4
N -2.5 0.0 0.5
C 1.1 -0.1 -0.0
C 1.8 -0.0 1.2
Cl 0.1 2.3 2.0
N 1.6 0.5 -1.1
N 1.0 0.5 -2.3
H -1.5 -2.3 0.4
H 0.3 -2.6 0.6
H -1.0 1.3 -0.3
H -1.7 0.1 -1.4
H -2.3 0.4 1.4
H -3.3 0.6 0.1
H 2.8 0.2 1.2
H 1.1 1.0 1.6
H 1.5 -0.8 2.0
H 2.5 0.9 -1.0
H 0.6 -0.4 -2.6
H 0.2 1.2 -2.3

Product (Å), +54 kJ/mol from the start
C -0.6 -1.7 0.5
C -0.3 -0.5 0.0
C -1.3 0.6 -0.3
N -2.6 0.3 0.3
C 1.1 -0.1 -0.1
C 2.0 -0.3 0.9
Cl -0.1 1.9 2.8
N 1.5 0.6 -1.3
N 1.1 -0.1 -2.5
H -1.7 -2.0 0.7
H 0.1 -2.4 0.8
H -0.9 1.5 -0.0
H -1.4 0.6 -1.4
H -2.6 0.4 1.3
H -3.3 0.9 -0.1
H 3.1 -0.0 0.8
H 0.7 1.3 2.1
H 1.7 -0.7 1.8
H 2.4 0.9 -1.3
H 1.1 -1.1 -2.4
H 0.2 0.2 -2.8

Changing bonds at start, saddle and product (Å; atoms numbered as listed): C5–Cl7 1.89, 3.30, 3.75; C6–H17 1.08, 1.32, 2.35; Cl7–H17 2.85, 1.64, 1.29